Calculated relative energies of isomers, kcal/mol (gas phase, electronic energies; best shapes found; ±0.4 kcal/mol)

C[C@@H]1CCC(=O)C[C@@H]1C  0.0
C[C@H]1[C@@H](C)CC(=O)[C@@H]1C  1.3
CC[C@H]1CC(=O)C[C@@H]1C  2.0
CC[C@H]1CC(O)=C[C@@H]1C  14.3
CC[C@@H](C)[C@@H](C)C=C=O  25.8
CC[C@]1(C)[C@H](C=O)[C@@H]1C  29.4

---

C=C1C(=O)C(C)S1=O  0.0
C#CC(=O)C(C)[SH]=O  26.9
CC1C(=O)/C1=C/OS  37.1